Calculated reactions, lowest barriers found (gas phase, electronic energies; products apart, ions in contact; closed-shell steps only)

**CNOCC1N=C1C**

| product | reaction energy (kJ/mol) | barrier (kJ/mol) | kind |
|---|---|---|---|
| CN1OC[C@H]2N[C@]21C | -61 ± 2 | 152 ± 2 |  |
| C=N.CC1=NC1CO | -73 ± 2 | 253 ± 2 |  |
| [C-]#[N+]C(C)CONC | -61 ± 2 | 299 ± 2 |  |

**CB(O)CP/C=C\O**

| product | reaction energy (kJ/mol) | barrier (kJ/mol) | kind |
|---|---|---|---|
| C=P/C=C\O.CBO | 142 ± 2 | 170 ± 3 |  |
| CB(C)O.O=CC=P | 84 ± 2 | 211 ± 2 |  |
| CB1CPCC(O)O1 | -44 ± 2 | 253 ± 2 |  |
| CB1CPC(CO)O1 | -17 ± 2 | 269 ± 2 |  |

**C=C(C)C12CC[BH-](CC1=C)[SH+]2**

| product | reaction energy (kJ/mol) | barrier (kJ/mol) | kind |
|---|---|---|---|
| C=C(C)C1(C(=C)C)CCBS1 | -82 ± 3 | 150 ± 3 |  |

**CC1(/C(Cl)=C/C=O)CC1**

| product | reaction energy (kJ/mol) | barrier (kJ/mol) | kind |
|---|---|---|---|
| CC1(C(Cl)=C=CO)CC1 | 102 ± 3 | 284 ± 3 | [1,3] hydrogen shift |
| CC1(C#CC=O)CC1.Cl | 137 ± 3 | 362 ± 3 | loss of hydrogen chloride |
| CC/C(C)=C(\Cl)C=C=O | -29 ± 3 | 364 ± 3 |  |
| O/C=C/C1(Cl)CC12CC2 | 110 ± 3 | 421 ± 3 |  |

**CC(C)=C1NN1C**

| product | reaction energy (kJ/mol) | barrier (kJ/mol) | kind |
|---|---|---|---|
| CN1C(=N)C1(C)C | -96 ± 2 | 94 ± 9 | [1,3] shift of a group |
| C=C(C)C1=NN1C.[H][H] | 140 ± 2 | 304 ± 2 | loss of hydrogen |

**COSCC(S)OC(=S)C#N**

| product | reaction energy (kJ/mol) | barrier (kJ/mol) | kind |
|---|---|---|---|
| COSCC=S.N#CC(=O)S | 55 ± 3 | 123 ± 3 |  |
| COSCC=S.N#CC(O)=S | 57 ± 3 | 208 ± 3 |  |
| COSC[C@H]1O[C@@](S)(C#N)S1 | 35 ± 3 | 213 ± 9 |  |
| CO.N#CC(=S)OC(S)C=S | 35 ± 3 | 231 ± 3 | loss of methanol |
| COSCC1OC(=S)C(=N)S1 | -37 ± 3 | 248 ± 3 |  |
| COSCC1OC(=C=N)SS1 | 76 ± 3 | 255 ± 3 |  |
| COSCC(=O)S.N=C=C=S | 169 ± 9 | 304 ± 3 |  |

**COC#CC(=S)CC(C)O**

| product | reaction energy (kJ/mol) | barrier (kJ/mol) | kind |
|---|---|---|---|
| C=C(S)C#COC.CC=O | 89 ± 3 | 164 ± 3 | loss of acetaldehyde |
| C=C(S)C#COC.C=CO | 128 ± 3 | 208 ± 3 |  |
| C=C1S/C1=C\OC.CC=O | 53 ± 3 | 242 ± 3 | loss of acetaldehyde |
| CC(O)CC(S)=C=C1CO1 | 44 ± 3 | 259 ± 3 |  |
| CO/C=C1/OC(C)CC1=S | -126 ± 3 | 277 ± 9 |  |
| CC=O.COC#CC(C)=S | 61 ± 3 | 364 ± 3 | loss of acetaldehyde |
| C.COC#CC(=S)CC=O | 62 ± 3 | 389 ± 3 | loss of methane |

**C=C=C(C(=O)CC)C(C)=C=S**

| product | reaction energy (kJ/mol) | barrier (kJ/mol) | kind |
|---|---|---|---|
| C=C1C2=C(CC)OC(=S)C12C | 119 ± 3 | 172 ± 4 |  |
| C#C/C(C(=O)CC)=C(/C)C=S | 2 ± 3 | 202 ± 3 | [1,5] hydrogen shift |

**C=C(Cl)/C=C(\N)C(C)(C)C**

| product | reaction energy (kJ/mol) | barrier (kJ/mol) | kind |
|---|---|---|---|
| C/C(Cl)=C\C(=N)C(C)(C)C | -11 ± 3 | 107 ± 3 | [1,5] hydrogen shift |
| C=C=CC(=[NH2+])C(C)(C)C.[Cl-] | 85 ± 3 | 109 ± 3 | dissociation |
| C/C(Cl)=C/C1(N)CC1(C)C | 39 ± 3 | 352 ± 3 |  |

**NC[C@]1(N)C(=O)[C@@H](O)C=C1F**

| product | reaction energy (kJ/mol) | barrier (kJ/mol) | kind |
|---|---|---|---|
| NC[C@@]1(N)C(F)=CC(=O)[C@@H]1O | -28 ± 3 | 191 ± 3 |  |
| C=N.NC1=C(F)CC(O)C1=O | 47 ± 3 | 202 ± 3 |  |
| N/C=C(N)/C(F)=C\C(O)C=O | 44 ± 3 | 229 ± 3 |  |
| C=C(F)C(N)(CN)C(=O)C=O | 59 ± 3 | 316 ± 4 |  |
| NC[C@@]12N[C@]1(F)C[C@H](O)C2=O | 43 ± 3 | 346 ± 3 |  |

**CC(F)(F)CC1=C(N)CC1**

| product | reaction energy (kJ/mol) | barrier (kJ/mol) | kind |
|---|---|---|---|
| C=C(N)C(=C)CC(C)(F)F | -15 ± 3 | 151 ± 3 | ring opening |
| C/C(F)=C\C1=C(N)CC1.F | 88 ± 3 | 276 ± 3 | loss of hydrogen fluoride |
| CC(F)(F)CC1CCC1=N | -9 ± 3 | 320 ± 3 |  |
| C=C1CCC1=N.CC(F)F | 112 ± 3 | 335 ± 3 |  |
| CCC(=C=N)CC(C)(F)F | 12 ± 3 | 392 ± 3 |  |
| CCC(N)=C=CC(C)(F)F | 46 ± 3 | 427 ± 3 |  |

**CO/C=N/C(N)SC**

| product | reaction energy (kJ/mol) | barrier (kJ/mol) | kind |
|---|---|---|---|
| CO/C=N/C=N.CS | 60 ± 2 | 204 ± 2 | loss of methanethiol |